Calculated relative energies of isomers, kJ/mol (electronic energies, gas phase; best shapes found; machine-learned potential)

| isomer | energy |
|---|---|
| CCC(C)(CC)C1[SiH2]S1 | 0 |
| CCC(C)(CC)C([SiH3])=S | 77 ± 3 |
| CC[C@]1(C)CC[C@]1([SiH3])S | 94 ± 3 |

| isomer | energy |
|---|---|
| CC1=C(Cl)CCS1 | 0 |
| C=C(CCl)C(C)=S | 68 ± 2 |
| CC(=S)C1(Cl)CC1 | 99 ± 2 |
| C=C(S)C1(Cl)CC1 | 124 ± 2 |
| C[C@]1(S)[C@H]2C[C@]21Cl | 199 ± 2 |

| isomer | energy |
|---|---|
| CCS/C(=C/N)C(=C=O)CO | 0 |
| CCS/C(C=N)=C(/C=O)CO | 4 ± 3 |
| CCS/C(C=N)=C(\C=O)CO | 7 ± 3 |

| isomer | energy |
|---|---|
| N=C1SCCN1C=O | 0 |
| N#CSCCNC=O | 36 ± 2 |
| N#CN(C=O)CCS | 77 ± 2 |
| N#CSCC/N=C/O | 85 ± 2 |
| N=C=[N+](C=O)CC[S-] | 322 ± 9 |